[R]CC#N with hydrazoic acid (addition): calculated barriers against R (gas phase, electronic energies; relative to separate molecules; lowest routes found; machine-learned potential, ±3 kJ/mol)

R = acetoxy: CC(=O)OCC#N.[N-]=[N+]=N → CC(=O)OCC(=N)N=[N+]=[N-]

R,barrier / kJ/mol,reaction energy / kJ/mol
amino,88,-48
acetoxy,90,-56
trimethylsilyl,90,-33
H,97,-34
carboxymethyl,101,-33